Loss of hydrogen cyanide, calculated (gas phase, no zero-point energy; products apart; closed-shell steps only)

barrier, reaction energy in kJ/mol
C/C=C(/[SiH3])C(S)C=N → C#N.CC/C([SiH3])=C/S: 183 ± 2, +36 ± 2
CCC1C(OC)=C1OC#N → C#N.CCC1=C(OC)C1=O: 243 ± 3, -100 ± 3
[C-]#[N+]C(=C=C(F)CN=O)C=N → C#N.N=CC#C/C(F)=C\N=O: 179 ± 4, +1 ± 4
C=NO/C=C(\C)C(C)(C)F → C#N.C/C(=C\O)C(C)(C)F: 124 ± 9, -111 ± 3
C=CC(N=C)/C(=C\F)ON → C#N.C=C/C=C(/CF)ON: 187 ± 3, -30 ± 3
C=NC(=S)C(C)(N)CC → C#N.CCC(C)(N)C=S: 333 ± 3, +48 ± 3
C=NO/C=C(\C)C(C)(C)F → C#N.CC(C=O)C(C)(C)F: 107 ± 3, -142 ± 3
[C-]#[N+]C(=C=C(F)CN=O)C=N → C#N.[C-]#[N+]C=C=C(F)CN=O: 419 ± 3, +47 ± 3
C=N[C@]12C=NC(=C)C[C@H]1C2 → C#N.C=C1CC2CC2=CN1: 296 ± 3, +109 ± 3
C=NC(C)C=O → C#N.C/C=C\O: 211 ± 2, +38 ± 2
C=CC(N=C)/C(=C\F)ON → C#N.C/C=C/C(=C\F)ON: 175 ± 3, -25 ± 3
C=NC(P)(NS)C(=C)C → C#N.CC(C)=C(P)NS: 179 ± 3, -6 ± 3